Computed barriers for different R in [R]CC(=O)C=C with ozone ([3+2] cycloaddition) (gas phase, electronic energies; relative to separate molecules; lowest routes found)

R = mercapto: C=CC(=O)CS.O=[O+][O-] → O=C(CS)C1COOO1

| R | barrier (kJ/mol) | reaction energy (kJ/mol) |
|---|---|---|
| 4-methylphenyl | 6 ± 3 | -228 ± 3 |
| mercapto | 7 ± 3 | -225 ± 3 |
| ethyl | 8 ± 2 | -226 ± 2 |
| H | 10 ± 2 | -225 ± 1 |
| vinyl | 14 ± 2 | -225 ± 2 |
| methyl | 14 ± 2 | -223 ± 2 |
| methoxymethyl | 17 ± 2 | -227 ± 2 |
| formyl | 17 ± 2 | -226 ± 2 |
| trimethylsilyl | 18 ± 4 | -230 ± 4 |